Easiest reactions found, calculated (gas phase, no zero-point energy; relative to separate molecules; products apart, ions in contact; closed-shell steps only; machine-learned potential)

**CC(S)=C=CC(C)=C(C)C**
  CC(=S)/C=C\C(C)=C(C)C   Ea = 48.6 ± 0.7 kcal/mol; ΔE -13.3 ± 0.7 kcal/mol  ([1,3] hydrogen shift)
  CC1=C([C@@H]2[C@@H](C)C2(C)C)S1   Ea = 52.9 ± 0.7 kcal/mol; ΔE 18.9 ± 0.7 kcal/mol
  CC(C)=C(C)CC1=C(C)S1   Ea = 58.0 ± 0.7 kcal/mol; ΔE 14.3 ± 0.7 kcal/mol
  C/C(=C/C1=C(S)C1)C(C)C   Ea = 64.8 ± 0.8 kcal/mol; ΔE 16.9 ± 0.7 kcal/mol
  C.CC(C)=C(C)C=C=C=S   Ea = 82.7 ± 0.7 kcal/mol; ΔE 15.7 ± 0.7 kcal/mol  (loss of methane)
**C[C@@H]1C2=NC[C@H]1CO2**
  C=CC(C)C(=O)N=C   Ea = 23.0 ± 2.1 kcal/mol; ΔE -61.2 ± 0.6 kcal/mol
**CO/C=N/S.CSCCS**
  COC(NS)SCCSC   Ea = 36.7 ± 0.7 kcal/mol; ΔE -9.3 ± 0.7 kcal/mol  (addition)
**CSC(C)(P)CN**
  CC(=P)CN.CS   Ea = 53.9 ± 0.5 kcal/mol; ΔE 20.0 ± 0.5 kcal/mol  (loss of methanethiol)
  C.CSC(=P)CN   Ea = 84.9 ± 2.1 kcal/mol; ΔE 15.9 ± 0.5 kcal/mol  (loss of methane)
  C=N.CSC(C)P   Ea = 99.8 ± 0.5 kcal/mol; ΔE 22.9 ± 0.5 kcal/mol
**CCNN(C=N)C(C)(C)SC**
  CC[NH+]1N(C=N)C1(C)C.C[S-]   Ea = 67.8 ± 0.8 kcal/mol; ΔE 65.6 ± 0.8 kcal/mol
**CC(N)Cl.F/C=N\OF**
  CC(Cl)N/[N+]([O-])=C/F.F   Ea = 13.0 ± 0.6 kcal/mol; ΔE -47.7 ± 0.6 kcal/mol
**C=CC(=O)C(=C)CO**
  C=C=C(O)C=C.C=O   Ea = 52.9 ± 0.3 kcal/mol; ΔE 45.0 ± 0.3 kcal/mol  (loss of formaldehyde)
  C=C1COCCC1=O   Ea = 57.2 ± 0.4 kcal/mol; ΔE -8.7 ± 0.3 kcal/mol
  C=C1COC(C)C1=O   Ea = 62.1 ± 0.4 kcal/mol; ΔE -9.4 ± 0.4 kcal/mol
  C=CC1(O)OCC1=C   Ea = 63.8 ± 0.4 kcal/mol; ΔE 19.3 ± 0.3 kcal/mol
  C=CC(=O)C(C)C=O   Ea = 72.0 ± 0.3 kcal/mol; ΔE -8.8 ± 0.3 kcal/mol
  C=CC(O)=C1COC1   Ea = 86.0 ± 0.3 kcal/mol; ΔE 24.2 ± 0.3 kcal/mol
  C=CC(=O)C=C.C=O   Ea = 94.3 ± 0.4 kcal/mol; ΔE 22.1 ± 0.3 kcal/mol  (loss of formaldehyde)
**C=C=C(S)[C@@H](F)[C@H](C)S**
  C=C[C-]1[SH+]SC(C)C1F   Ea = 37.6 ± 2.1 kcal/mol; ΔE 12.4 ± 0.7 kcal/mol
  C=CC(=S)[C@@H](F)[C@H](C)S   Ea = 47.7 ± 0.7 kcal/mol; ΔE -14.7 ± 0.6 kcal/mol  ([1,3] hydrogen shift)
  C#C/C(S)=C\C(C)S.F   Ea = 65.6 ± 0.7 kcal/mol; ΔE 12.3 ± 0.6 kcal/mol  (loss of hydrogen fluoride)
  C=C=C(S)/C(F)=C/C.S   Ea = 76.2 ± 0.6 kcal/mol; ΔE 18.1 ± 0.6 kcal/mol  (loss of hydrogen sulfide)
  C=C=C(S)CF.CC=S   Ea = 84.9 ± 0.6 kcal/mol; ΔE 25.2 ± 0.6 kcal/mol
**C/C=C1/N[C@@H](N)[C@@H]1CC**
  C/C=C(/N)C(C=N)CC   Ea = 44.0 ± 0.6 kcal/mol; ΔE -7.1 ± 0.6 kcal/mol
  CCC(=N)C(C=N)CC   Ea = 44.0 ± 0.7 kcal/mol; ΔE -10.8 ± 0.6 kcal/mol
  CC[C@H]1[C@H](N)N[C][C@@H]1C   Ea = 80.5 ± 2.1 kcal/mol; ΔE 11.6 ± 0.6 kcal/mol  ([1,2] shift of a group)
  CC#CC(CC)C(N)N   Ea = 84.9 ± 0.7 kcal/mol; ΔE 7.6 ± 0.6 kcal/mol
**CCB(S)C(=S)CF**
  CCB1SC1(S)CF   Ea = 26.8 ± 0.6 kcal/mol; ΔE 5.9 ± 0.6 kcal/mol
  C=C=S.CCB(F)S   Ea = 38.0 ± 0.6 kcal/mol; ΔE -15.7 ± 0.6 kcal/mol
  CCB(S)/C(S)=C\F   Ea = 55.5 ± 0.6 kcal/mol; ΔE -0.2 ± 0.6 kcal/mol  ([1,3] hydrogen shift)
  CCB=S.FCC=S   Ea = 60.5 ± 0.6 kcal/mol; ΔE 14.9 ± 0.6 kcal/mol
  CCB1SC1=S.CF   Ea = 70.9 ± 0.6 kcal/mol; ΔE 26.8 ± 0.6 kcal/mol  (loss of fluoromethane)
**OC[S+]=C=C1[BH2-]C1**
  C=O.[S+]#CC1[BH2-]C1   Ea = 31.6 ± 0.5 kcal/mol; ΔE 8.3 ± 0.5 kcal/mol  (loss of formaldehyde)
  OCC1(C#[S+])[BH2-]C1   Ea = 45.2 ± 0.5 kcal/mol; ΔE -12.1 ± 0.5 kcal/mol  ([1,3] shift of a group)
  OC/[S+]=C1\[BH-]2CC21   Ea = 45.5 ± 0.5 kcal/mol; ΔE -22.0 ± 0.5 kcal/mol
**N#CS[B-]12C3=CCC1[O+]32**
  N#CS[B-]1=CCC=C=[O+]1   Ea = 4.9 ± 0.6 kcal/mol; ΔE -30.5 ± 2.1 kcal/mol